Isomers, calculated energies in kcal/mol (electronic energies, gas phase; best shapes found)

C=C1C=C(Cl)N(P)C1  0.0
CC1=C[C-](Cl)[N+](=P)C1  7.3 ± 0.6
C=C1CC(Cl)=[N+]([PH-])C1  14.8 ± 0.6
P/N=C(\Cl)C=C1CC1  21.6 ± 0.6
C=C1[CH-][N+](P)=C(Cl)C1  32.4 ± 0.6

---

CNC#CCC(O)C=O  0.0
C=C=C(NC)OCC=O  8.3 ± 0.6
CNC1=C=CC(O)CO1  9.8 ± 0.6
CN=C=C=CC(O)CO  10.0 ± 0.6
C#CC(NC)OCC=O  12.9 ± 0.6
CNC1=C2CC(CO2)O1  23.4 ± 0.6

---

NC1(F)CCSC1  0.0
CC(=N)CSCF  20.8 ± 0.5
C=C(N)CSCF  23.4 ± 0.5

---

C=C(C)C1(C)OCCCC1=C  0.0
C=C(C)/C(C)=C(\C)CCC=O  1.8 ± 0.5
C=C(C)C(=C)C1(C)CCCO1  2.5 ± 0.5
CC1=C(C)C(C)(CCC=O)C1  3.3 ± 0.5
CC(C)=C(C)[C@@]1(C)C[C@@H]1C=O  5.0 ± 0.5

---

C=C(S)C(O)(CC)CC(N)N  0.0
C[C@@]1(CC(N)N)COC[C@@H]1S  1.1 ± 0.8
CC(=S)C(C)(CO)CC(N)N  1.8 ± 0.8
C=C(S)C(C)(CO)CC(N)N  9.8 ± 0.8

---

C=C(N)C#CC(C)CC  0.0
CCC(C)=C=C=C(C)N  4.8 ± 0.6
C=C([NH3+])[C-]=C=C(C)CC  63.1 ± 0.6

---

CCC[C@@H](C)C(=O)[C@H](O)OC  0.0
CO[C@@H](O)[C@@]1(O)[C@H](C)C[C@@H]1C  11.9 ± 0.4
CCCC(C)/C(O)=C(/O)OC  14.1 ± 0.4

---

COCNC/C(C=O)=C/N  0.0
N/C=C1/CNCCOC1O  0.1 ± 0.7
CO[C@@H]1OCNC[C@@H]1C=N  0.4 ± 0.7
COC1OCNC/C1=C/N  2.8 ± 0.7
NC[C@@]12CNCO[C@@H]1OC2  7.4 ± 0.7
CO[C@@H]1OCN2C[C@]12CN  16.6 ± 0.7

---

CCC1=NSSCC1(C)CC  0.0
C/C=C1/NSSCC1(C)CC  13.9 ± 0.8
CC[C@@H](N=S)[C@](C)(C=S)CC  42.9 ± 2.1
CC[C@@H](N=S)[C@@](C)(C=S)CC  44.5 ± 2.1

---

CC[C@@H]1OC[C@@H]2C=CC[C@]12C  0.0
CCC1OCC/C=C\C=C/1C  18.4 ± 0.4
CCC(OC)C1(C)C=CC=C1  20.3 ± 0.5
CC[C@@H]1[OH+]CC2=C[CH-]C[C@@]21C  93.6 ± 0.5